Loss of hydrogen bromide, calculated reaction energy and barrier (gas phase, electronic energies; products apart; closed-shell steps only; from a machine-learned potential)

(reaction energy, barrier; kJ/mol)
O[C@H](Br)C[C@H]1CO1>>Br.O/C=C/C1CO1  87 ± 2  175 ± 2
OC1=NCC1Br>>Br.O=C1C2CN12  168 ± 2  191 ± 2
C=CC/C=C(/C)Br>>Br.C=C=CCC=C  143 ± 2  266 ± 2
C=C(C)Br>>Br.C#CC  133 ± 2  281 ± 1
CC(=O)C/C=C(\C)Br>>Br.C=C=CCC(C)=O  138 ± 2  281 ± 2
C[C@H](C#CCN)[C@]1(Br)CN1>>Br.CC(C#CCN)C1=NC1  103 ± 3  170 ± 3
C=C(C)Br>>Br.C=C=C  139 ± 2  282 ± 1
CC(=N)C(S)C(=O)Br>>Br.CC(=N)C(S)=C=O  96 ± 3  196 ± 3
ClC=C=C1OCC1Br>>Br.ClC#CC1=CCO1  115 ± 2  232 ± 2
Br[C@H]1CC[C@]2(Br)C[C@H]12>>Br.Br[C@]12CC=C[C@H]1C2  93 ± 2  217 ± 2
CCO[C@H]1[C@H](O)[C@@]1(Br)ON>>Br.CCO/C=C(/C=O)ON  -17 ± 3  102 ± 3
Br/C=C/C=C/C1CO1>>Br.C#C/C=C/C1CO1  138 ± 3  313 ± 2